Calculated reactions, lowest barriers found (gas phase, no zero-point energy; relative to the pair in contact; products in contact; ±0.7 kcal/mol)

Start: COC(=O)/C=C/O.[Cl-]

| product | barrier (kcal/mol) | reaction energy (kcal/mol) | kind |
|---|---|---|---|
| COC(=O)/C=[C-]/Cl.O | 52.6 | 32.3 |  |

Start: COC(=O)/C=C/N(C)C.[Br-]

| product | barrier (kcal/mol) | reaction energy (kcal/mol) | kind |
|---|---|---|---|
| C/N=C\C=C(\[O-])OC.CBr | 45.4 | 38.8 | substitution at carbon |
| C/N=C/C=C(/[O-])OC.CBr | 48.3 | 40.5 | substitution at carbon |